Isomers, calculated energies in kcal/mol (gas phase, no zero-point energy; best shapes found)

CC(=N)C1CC[BH2-][NH2+]1  0.0
C=C(N)C1[BH2-][NH2+]CC1  5.6 ± 0.6
C[C@@]1(N)[C@H]2[BH2-][NH2+][C@@H]1C2  20.2 ± 0.6

---

N[C@@H]1CO[C@H](F)C1  0.0
NC(/C=C/F)CO  18.2 ± 0.5
N[C@@H]1CO[C@H]1CF  27.8 ± 0.5
OC[C@@H]1N[C@@H]1CF  29.1 ± 0.5
[NH3+]C(/[C-]=C/F)CO  77.8 ± 0.5

---

CS[C@@]1(F)CCC[C@@]1(C)O  0.0
CS[C@H]1CC[C@@](C)(O)[C@H]1F  4.0 ± 0.7
CSC(F)CCCC(C)=O  5.4 ± 0.7

---

C=C1COCC(F)O1  0.0
C=C(C)OC(F)C=O  0.3 ± 0.6
C=C1COC(CF)O1  1.3 ± 0.6
CC(=O)CO/C=C/F  7.0 ± 0.6
C=C(O)CO/C=C\F  17.6 ± 0.6
C=C=COCC(O)F  23.6 ± 0.6
C#CCOCC(O)F  25.2 ± 0.6

---

CC(CCl)SNS  0.0
CC(Cl)CSNS  1.7 ± 0.5
CC(Cl)C[SH+]N[S-]  37.4 ± 0.5

---

C=C/C(O)=C/C=C=O  0.0
C=CC(=O)C1CC1=O  13.7 ± 0.3
O=C1[C@@H]2[C@@H]3[C@H]1C[C@@]32O  22.5 ± 0.3
C=CC(=O)C1C=C1O  35.3 ± 0.3